Computed reactions, easiest found (electronic energies, gas phase; relative to separate molecules; products apart, ions in contact; closed-shell steps only; from a machine-learned potential)

CC1=C2C(=CC2Cl)CC1

| product | barrier (kcal/mol) | reaction energy (kcal/mol) |
|---|---|---|
| CC1=C=C(/C=C/Cl)CC1 | 42.0 ± 0.6 | 31.9 ± 2.1 |
| CC1(Cl)CCC2=C1C=C2 | 49.5 ± 0.7 | 30.4 ± 0.6 |
| C=C1CCC2=C1C(Cl)C2 | 71.7 ± 0.6 | -5.1 ± 0.6 |
| CC1=CCC2=C1C(Cl)C2 | 75.2 ± 0.6 | -5.0 ± 0.6 |
| CC1CCC2=C1C(Cl)=C2 | 85.9 ± 0.7 | 33.1 ± 0.6 |
| C[C@@H]1CC=C2[C@@H]3[C@H](Cl)[C@@]213 | 87.0 ± 0.6 | 40.2 ± 0.6 |

---

CCC[Si](C)(C)CC

| product | barrier (kcal/mol) | reaction energy (kcal/mol) |
|---|---|---|
| C=C.CC[Si](C)(C)C | 92.5 ± 2.1 | 23.2 ± 0.6 |
| C=[Si](C)CC.CCC | 92.5 ± 0.6 | 51.0 ± 0.6 |
| C.C=[Si](CC)CCC | 92.8 ± 0.6 | 51.0 ± 0.6 |
| CC.CCC=[Si](C)C | 92.9 ± 0.6 | 49.8 ± 0.6 |
| C.CC[Si]1(C)CCC1 | 93.3 ± 0.6 | 24.5 ± 0.6 |
| C=C.CCC[SiH](C)C | 95.8 ± 0.6 | 33.6 ± 0.6 |
| CC=[Si](C)C.CCC | 96.9 ± 0.6 | 50.3 ± 0.6 |

---

CCC(C)(Cl)N1CS1

| product | barrier (kcal/mol) | reaction energy (kcal/mol) |
|---|---|---|
| CCC(C)(Cl)/N=C\S | 48.4 ± 2.1 | -14.0 ± 0.6 |
| [CH2-]/[S+]=N\C(C)(Cl)CC | 49.0 ± 0.6 | 12.1 ± 0.6 |
| CCC(CCl)N1CS1 | 66.0 ± 0.6 | 4.8 ± 0.6 |

---

OC1=CCN=CC1

| product | barrier (kcal/mol) | reaction energy (kcal/mol) |
|---|---|---|
| O=C1CC=NCC1 | 61.9 ± 0.5 | -7.7 ± 0.5 |
| OC1=C[CH-][NH+]=CC1 | 64.3 ± 0.5 | 24.6 ± 0.5 |
| OC1=CCN2CC12 | 71.5 ± 0.5 | 22.7 ± 0.5 |
| OC1=CCN[C]C1 | 80.7 ± 0.5 | 35.2 ± 0.5 |
| C/C=N\CC=C=O | 92.4 ± 0.5 | 18.2 ± 0.5 |

---

CCC1(O)CCP1C

| product | barrier (kcal/mol) | reaction energy (kcal/mol) |
|---|---|---|
| CCC(=O)CCPC | 46.5 ± 0.6 | -8.4 ± 0.6 |
| CCC1=CCP1C.O | 68.6 ± 0.6 | 12.4 ± 0.6 |
| CCC(=O)P(C)CC | 76.8 ± 0.6 | -10.2 ± 0.6 |
| CC.CP1CCC1=O | 87.4 ± 0.6 | 10.3 ± 0.6 |

---

CNNCCN.O=C=C=C(S)Cl

| product | barrier (kcal/mol) | reaction energy (kcal/mol) |
|---|---|---|
| CN[NH2+]CCN.O=C=C=C([S-])Cl | -6.8 ± 0.8 | -11.7 ± 0.8 |

---

COC(O)C(=S)C(N)=O

| product | barrier (kcal/mol) | reaction energy (kcal/mol) |
|---|---|---|
| C=O.NC(=O)/C(S)=C\O | 46.3 ± 0.6 | 4.3 ± 0.6 |
| CO.NC(=O)C(=S)C=O | 47.8 ± 0.7 | 20.7 ± 0.6 |
| COC=O.NC(O)=C=S | 49.6 ± 2.1 | 39.0 ± 0.6 |
| COC(O)C(=S)C(=N)O | 49.7 ± 0.6 | 14.1 ± 0.6 |
| N/C(O)=C1/SCOC1O | 68.6 ± 0.7 | 4.1 ± 0.7 |

---

C1CC2(CO2)O1.CC(Br)NN

| product | barrier (kcal/mol) | reaction energy (kcal/mol) |
|---|---|---|
| C[C@@H](Br)N(N)C[C@]1(O)CCO1 | 44.4 ± 0.8 | -39.7 ± 0.8 |

---

CC(S)C(=S)NN

| product | barrier (kcal/mol) | reaction energy (kcal/mol) |
|---|---|---|
| C[C@@H]1S[C@]1(S)NN | 31.5 ± 0.5 | 17.9 ± 0.5 |
| CC(S)/C(S)=N\N | 38.6 ± 0.5 | 9.0 ± 0.5 |
| C[C@@H](S)[C@H](S)N=N | 53.0 ± 0.5 | 17.1 ± 0.5 |
| C/C(S)=C(\S)NN | 58.7 ± 0.5 | 17.6 ± 0.5 |
| CC(S)C(=N)SN | 73.4 ± 2.1 | -5.9 ± 0.5 |
| C[C@@H]1S[C@@]1(S)NN | 80.5 ± 0.6 | 16.1 ± 0.5 |

---

C=C([SiH3])CO.FC1(Cl)CCO1

| product | barrier (kcal/mol) | reaction energy (kcal/mol) |
|---|---|---|
| C=C(CO)[SiH2]OC(F)(Cl)CC | 64.5 ± 0.8 | -66.8 ± 0.8 |
| C=C(CO)[SiH2]OCCC(F)Cl | 74.0 ± 0.8 | -54.3 ± 0.8 |

---

C[C@@]1(N(CF)[C@H](N)S)CP1

| product | barrier (kcal/mol) | reaction energy (kcal/mol) |
|---|---|---|
| CC1(NCF)CP1.NC=S | 34.3 ± 0.7 | 2.5 ± 0.7 |
| C/C(CP)=N/CF.N=CS | 43.4 ± 0.7 | 14.2 ± 0.7 |
| C=C1CP1.NC(S)NCF | 86.1 ± 0.7 | 28.9 ± 0.7 |

---

CC(=O)[C@@H]1C[C@]1(F)C#N

| product | barrier (kcal/mol) | reaction energy (kcal/mol) |
|---|---|---|
| C=C(O)[C@@H]1C[C@]1(F)C#N | 69.3 ± 0.6 | 11.5 ± 0.6 |
| CC(=O)C1C=C1C#N.F | 81.5 ± 0.6 | 31.9 ± 0.6 |
| C=C=O.N=C1[C@@H]2C[C@]12F | 88.8 ± 0.6 | 69.6 ± 0.6 |
| C=CC(C)(F)C#N.[C-]#[O+] | 103.4 ± 0.6 | -2.7 ± 0.6 |
| CC(=O)[C@@H]1[C@@H]2C(=N)[C@]12F | 107.8 ± 2.1 | 40.7 ± 0.6 |